Loss of water, calculated (gas phase, no zero-point energy; products apart; closed-shell steps only)

(reaction energy, barrier; kcal/mol)
C/C=C(\C)[C@H](N)[C@H](C)O>>C=CC(N)/C(C)=C/C.O  15.4 ± 0.6  69.5 ± 0.6
CC/C(C)=C(/N)CCO>>C=C/C(N)=C(/C)CC.O  10.5 ± 0.6  71.5 ± 0.6
C=CC(O)(O)C/C=C(/N)O>>C=CC(=O)C/C=C(/N)O.O  8.8 ± 0.7  54.6 ± 0.7
N/C=C/COO>>N/C=C/C=O.O  -63.7 ± 0.4  48.6 ± 2.0
CC(=O)SC(N)(O)O>>CC(=O)SC(N)=O.O  -0.8 ± 0.6  40.5 ± 0.6
CS[C@](C)([C@@H](C)O)[C@H](C)S>>C=C[C@@](C)(SC)[C@H](C)S.O  12.4 ± 0.7  68.4 ± 0.7
CN(O)C(=S)C=O>>C=NC(=S)C=O.O  -8.1 ± 0.5  72.3 ± 0.6
ON1CN=CCC1=S>>O.S=C1CC=NC=N1  -11.3 ± 0.6  75.1 ± 0.6
CS[C@H]1N[C@@H](C)C[C@@H]1O>>CS[C@@H]1C=C[C@H](C)N1.O  14.3 ± 0.6  75.0 ± 0.6
B/C=C/C(O)(CC)CC>>BC=C=C(CC)CC.O  21.6 ± 0.6  78.3 ± 0.7
C[C@](O)(C=S)[C@]1(N)CCO1>>C=C(C=S)C1(N)CCO1.O  13.8 ± 0.7  73.6 ± 0.7
C[C@H](S)C[C@@](O)(S)CO>>CC(S)CC(=S)CO.O  12.7 ± 0.6  37.4 ± 0.6
C/C=N\C[C@H](S)[C@H](C)O>>C/C=N\C/C(S)=C\C.O  14.7 ± 0.6  68.1 ± 0.6
C[Si](C)(C)/C=C/COO>>C[Si](C)(C)/C=C/C=O.O  -58.6 ± 0.6  48.8 ± 2.1
C=CC1(CCO)CO1>>C=CC1(C=C)CO1.O  12.7 ± 0.3  69.7 ± 0.3
C=C(CC)N(C)C(C)O>>C=CN(C)C(=C)CC.O  13.8 ± 0.6  56.7 ± 0.6
C[C@H](O)C[C@@H]1OCNC1=O>>C/C=C/C1OCNC1=O.O  16.6 ± 0.7  65.8 ± 0.7
C=C(O)C/C(C)=C/[SiH3]>>C=C=C/C(C)=C/[SiH3].O  25.1 ± 0.6  79.5 ± 0.6
COC(=O)C(=N)N(C)O>>C=NC(=N)C(=O)OC.O  -17.4 ± 0.6  68.3 ± 0.6
CCOC(O)CSC>>CCO/C=C/SC.O  19.4 ± 0.6  66.2 ± 0.6
C[C@@H](O)[C@H](N)O[C@H](C)S>>C=C[C@H](N)O[C@H](C)S.O  16.6 ± 0.6  72.2 ± 0.6
CC(CO)C(O)(F)F>>C=C(C)C(O)(F)F.O  13.5 ± 0.6  70.8 ± 0.6
C[C@]1(O)CC[C@@H]1[SiH3]>>CC1=CCC1[SiH3].O  17.1 ± 0.5  72.0 ± 0.5
C[C@H](N)[C@H](C(=O)O)[C@H](C)O>>C[C@H](N)[C@@H]1C(=O)O[C@H]1C.O  17.6 ± 0.7  57.2 ± 0.7